Loss of isocyanic acid, calculated barrier and reaction energy (electronic energies, gas phase; products apart; closed-shell steps only; machine-learned potential, ±0.6 kcal/mol)

(barrier, reaction energy; kcal/mol)
CNNC(C)OC#N>>C/C=N/NC.N=C=O  5.7  -10.6
CC(C)NOC#N>>CC(C)=N.N=C=O  20.2  -50.7
N#COCC1CCCN1>>C=C1CCCN1.N=C=O  37.1  -13.8
CNNC(C)OC#N>>CC1NN1C.N=C=O  43.1  2.1
CC/C=C(\F)C(C)C(=N)O>>C/C=C(\F)CCC.N=C=O  44.8  3.6
CCC(C)(C#N)N=C=O>>C=C(C#N)CC.N=C=O  69.8  14.7